Computed activation energies (gas phase, no zero-point energy; relative to separate molecules; closed-shell steps only; machine-learned potential, ±4 kJ/mol)

# CO/C(Cc1ccc(C(F)(F)F)cc1)=N\CC(=O)O
  C.O=C(O)/C=N/C(=O)Cc1ccc(C(F)(F)F)cc1   activation energy 301 kJ/mol


# CP(N)CF.C[C@H]1O[Si@H]1O
  C[C@H](CP(C)N)O[Si@@H](O)F   activation energy 119 kJ/mol